Easiest reactions found, calculated (gas phase, electronic energies; products apart; closed-shell steps only; machine-learned potential)

reaction, barrier, reaction energy (kcal/mol)
C=COC(O)(C=O)/C=C/Br>>O=CCC(Br)/C=C(\O)C=O  30.5 ± 0.7  -20.7 ± 0.7
C=COC(O)(C=O)/C=C/Br>>O=CCC(Br)/C=C(/O)C=O  30.7 ± 0.7  -21.7 ± 0.7
C=COC(O)(C=O)/C=C/Br>>CC=O.O=CC(=O)/C=C/Br  32.6 ± 0.7  -1.8 ± 0.7
C=COC(O)(C=O)/C=C/Br>>O=CCO/C=C(O)\C=C\Br  35.7 ± 0.7  3.7 ± 0.7
C=COC(O)(C=O)/C=C/Br>>CC=O.O=CC(O)=C=CBr  53.9 ± 0.7  21.2 ± 0.7
C=COC(O)(C=O)/C=C/Br>>C=COC(=O)/C=C/Br.[C-]#[O+].[H][H]  62.8 ± 0.7  7.3 ± 0.7
CC[C@@H](C)[C@@](C)(C=N)OC>>C=O.CCC(C)/C(C)=C/N  53.1 ± 0.7  11.3 ± 0.7
CC[C@@H](CO)[C@@H](CC)OCCl>>C=C(CC)C(CC)OCCl.O  73.6 ± 0.8  9.5 ± 0.8
CC[C@@H](CO)[C@@H](CC)OCCl>>CCC(=O)C(CC)CO.CCl  90.5 ± 0.8  0.8 ± 0.8
CC[C@@H](CO)[C@@H](CC)OCCl>>C=O.CCCC(CC)OCCl  95.5 ± 0.8  19.3 ± 0.8
CO[C@@H]1CO[C@H]1S>>COC(C=S)CO  34.9 ± 0.5  -8.5 ± 0.5
CO[C@@H]1CO[C@H]1S>>C=O.CO/C=C/S  59.2 ± 2.1  11.6 ± 0.5
CO[C@@H]1CO[C@H]1S>>C=COC.O=CS  61.6 ± 0.5  -2.8 ± 0.5
CO[C@@H]1CO[C@H]1S>>COCCOC=S  72.5 ± 0.5  -12.6 ± 0.5
CO[C@@H]1CO[C@H]1S>>COC[C@@H]1O[C@H]1S  75.9 ± 0.6  4.5 ± 0.5
CO[C@@H]1CO[C@H]1S>>CO/C(=C\S)CO  86.4 ± 0.5  -8.4 ± 0.5
CCCC(=O)C[O-]>>CC/C=C(\[O-])CO  15.0 ± 0.3  -11.0 ± 0.3
CCCC(=O)C[O-]>>[CH2-]OC(=O)CCC  37.5 ± 0.3  23.3 ± 0.3
CCCC(=O)C[O-]>>CCC/C([O-])=C\O  43.5 ± 0.3  2.7 ± 0.3
CCCC(=O)C[O-]>>CC/C=C(/O)C[O-]  67.5 ± 0.3  18.4 ± 0.3
CCCC(=O)C[O-]>>C=C([O-])COCC  67.9 ± 0.3  6.1 ± 0.3
CCCC(=O)C[O-]>>[CH2-]CCC(=O)CO  93.5 ± 0.3  34.0 ± 2.0
C#CCC([O-])C(C)=O>>CC(=O)C1C[C-]=CO1  15.7 ± 0.3  2.4 ± 0.4
C#CCC([O-])C(C)=O>>C#CCC(O)C(=C)[O-]  15.8 ± 0.3  -9.0 ± 0.3
C#CCC([O-])C(C)=O>>[CH-]=C1CC(C(C)=O)O1  28.1 ± 0.4  26.4 ± 0.4
C#CCC([O-])C(C)=O>>[CH-]=C=CC(O)C(C)=O  32.0 ± 0.4  3.5 ± 0.3
C#CCC([O-])C(C)=O>>[C-]#CCC(O)C(C)=O  36.1 ± 0.4  1.3 ± 0.3
C#CCC([O-])C(C)=O>>C#CC/C(O)=C(/C)[O-]  43.7 ± 0.4  2.9 ± 0.3